Easiest reactions found, calculated (gas phase, no zero-point energy; reactants and products apart; closed-shell steps only)

Start: C[C@@H]1OC[C@@H](S)[C@@]1(C)N

| product | barrier (kJ/mol) | reaction energy (kJ/mol) | kind |
|---|---|---|---|
| C[C@H](N)[C@H](C)OCC=S | 272 ± 3 | 87 ± 3 |  |
| C=C[C@](C)(N)[C@H](S)CO | 274 ± 3 | 61 ± 3 |  |
| C[C@@H]1OC=C[C@@]1(C)N.S | 280 ± 3 | 74 ± 3 | loss of hydrogen sulfide |
| C=C(N)C(C)OCCS | 349 ± 3 | 59 ± 3 |  |
| C=C(S)[C@@](C)(N)[C@H](C)O | 350 ± 3 | 38 ± 3 |  |
| CC(=N)C(C)OCCS | 402 ± 3 | 50 ± 3 |  |

---

Start: O=C=NC1(Cl)C=C1Cl

| product | barrier (kJ/mol) | reaction energy (kJ/mol) | kind |
|---|---|---|---|
| O=C(Cl)/N=C1C=C\1Cl | 116 ± 3 | 22 ± 2 | [1,3] shift of a group |
| O=C1N=C(Cl)C=C1Cl | 149 ± 2 | -143 ± 2 | [1,3] shift of a group |
| O=C1C=C(Cl)C(Cl)=N1 | 151 ± 2 | -144 ± 2 | [1,3] shift of a group |
| N#COC1C(Cl)=C1Cl | 194 ± 2 | 114 ± 2 | [3,3] sigmatropic shift |
| N#COC1(Cl)C=C1Cl | 210 ± 2 | 114 ± 2 | [3,3] sigmatropic shift |

---

Start: C=NC(=C)CC(C)N

| product | barrier (kJ/mol) | reaction energy (kJ/mol) | kind |
|---|---|---|---|
| CC(N)CC1=NCC1 | 162 ± 2 | -1 ± 2 | ring closure (ring of 4) |
| C=NC(=C)C.CC=N | 224 ± 2 | 77 ± 2 |  |
| C/N=C1/C[C@@H]1[C@H](C)N | 299 ± 9 | 80 ± 2 |  |
| C=N[C@@]1(C)C[C@@H](C)N1 | 304 ± 2 | 10 ± 2 |  |
| C/N=C1\CCC(N)C1 | 305 ± 9 | -72 ± 2 |  |

---

Start: CNC(=S)O/C(Br)=N/CBr

| product | barrier (kJ/mol) | reaction energy (kJ/mol) | kind |
|---|---|---|---|
| CN=C=S.O=C(Br)NCBr | 75 ± 3 | -48 ± 3 |  |
| CNC(=S)N(CBr)C(=O)Br | 136 ± 3 | -84 ± 3 | [1,3] shift of a group |
| C/N=C(/S)O/C(Br)=N/CBr | 175 ± 3 | 51 ± 3 | [1,3] hydrogen shift |
| C=NC(Br)(Br)OC(=S)NC | 203 ± 3 | 55 ± 3 | [1,3] shift of a group |

---

Start: CC[C@@]1(F)[C@@H]2N[C@@H]21

| product | barrier (kJ/mol) | reaction energy (kJ/mol) | kind |
|---|---|---|---|
| CC/C(F)=C\C=N | 145 ± 2 | -173 ± 2 |  |
| CCC1(F)[C]NC1 | 270 ± 2 | 23 ± 2 |  |
| CCC1=C2NC12.F | 401 ± 2 | 159 ± 2 | loss of hydrogen fluoride |

---

Start: C=C[C@@]1(C)P[C@@H](CO)[C@H]1N

| product | barrier (kJ/mol) | reaction energy (kJ/mol) | kind |
|---|---|---|---|
| C/C=C(\C)PC(C=N)CO | 195 ± 3 | -10 ± 3 |  |

---

Start: CC/C(=C/C1CN1C)ON

| product | barrier (kJ/mol) | reaction energy (kJ/mol) | kind |
|---|---|---|---|
| [CH2-]/[N+](C)=C\C=C(\CC)ON | 172 ± 3 | 60 ± 3 | ring opening |
| CC/C(=C/C1CN1C)[NH2+][O-] | 308 ± 9 | 59 ± 3 | [1,2] shift of a group |

---

Start: C=C(CC)N1C2N=S21.CC1(F)N=C1N

| product | barrier (kJ/mol) | reaction energy (kJ/mol) | kind |
|---|---|---|---|
| CCC(C)(N1C2N=S21)N1C(=N)C1(C)F | 142 ± 4 | -48 ± 4 | addition |
| C/C=C(\CN1C(N)C1(C)F)N1C2N=S21 | 185 ± 4 | -58 ± 4 | addition |
| CCC(CNC1=NC1(C)F)N1C2N=S21 | 290 ± 4 | -77 ± 4 | addition |